Calculated reactions, lowest barriers found (electronic energies, gas phase; reactants and products apart; closed-shell steps only)

C=C=CC(O)(CC)OC#N

| product | barrier (eV) | reaction energy (eV) | kind |
|---|---|---|---|
| C=C=CC(=O)CC.N=C=O | 0.56 ± 0.03 | -0.66 ± 0.03 | loss of isocyanic acid |
| C=C(/C=C(/O)CC)N=C=O | 0.67 ± 0.03 | -1.50 ± 0.03 | [3,3] sigmatropic shift |
| C=C=CC(=O)CC.N#CO | 1.04 ± 0.03 | +0.41 ± 0.03 |  |
| C=C=C/C(O)=C/C.N=C=O | 1.09 ± 0.03 | -0.25 ± 0.03 | loss of isocyanic acid |
| C=C=C=C(O)CC.N=C=O | 1.60 ± 0.03 | +0.21 ± 0.03 | loss of isocyanic acid |

---

C/C(O)=C(\C)Cl

| product | barrier (eV) | reaction energy (eV) | kind |
|---|---|---|---|
| C=C=C(C)O.Cl | 2.78 ± 0.02 | +1.59 ± 0.02 | loss of hydrogen chloride |
| C=C=C(C)Cl.O | 3.76 ± 0.02 | +1.48 ± 0.02 | loss of water |
| C=C(Cl)C(C)=O.[H][H] | 4.11 ± 0.02 | +1.30 ± 0.02 | loss of hydrogen |

---

C=C=C(O)C(C=C)SC(=C)O

| product | barrier (eV) | reaction energy (eV) | kind |
|---|---|---|---|
| C=C/C=C(\O)C(=C)CC(O)=S | 0.84 ± 0.03 | -1.71 ± 0.03 | [3,3] sigmatropic shift |
| C=C=O.C=C[C@H]1S[C@]1(O)C=C | 1.35 ± 0.03 | -0.19 ± 0.03 | loss of ketene |
| C=C[C@H]1S[C@](C)(O)C(=C)C1=O | 1.59 ± 0.03 | -2.08 ± 0.03 |  |
| C=C(O)S/C=C\C.C=C=C=O | 1.89 ± 0.03 | +0.69 ± 0.03 |  |
| C=C(O)SC1CCC(=C)C1=O | 2.81 ± 0.09 | -1.97 ± 0.03 |  |

---

CC(PN)C(F)=C=O

| product | barrier (eV) | reaction energy (eV) | kind |
|---|---|---|---|
| C[C@H]1P(N)[C@@]1(F)C=O | 0.95 ± 0.03 | -0.70 ± 0.02 |  |
| C[C@H]1P(N)[C@]1(F)C=O | 1.05 ± 0.04 | -0.83 ± 0.02 |  |
| C[C@H]1PNC(=O)[C@H]1F | 1.73 ± 0.02 | -1.92 ± 0.02 |  |
| CC1C(F)=C(O)P1N | 2.44 ± 0.03 | -0.72 ± 0.02 |  |

---

COC(=O)C(=O)/C=C(\C)N

| product | barrier (eV) | reaction energy (eV) | kind |
|---|---|---|---|
| C=C(N)/C=C(\O)C(=O)OC | 1.19 ± 0.03 | +0.25 ± 0.03 | [1,5] hydrogen shift |
| COC(=O)C(=O)CC(C)=N | 2.50 ± 0.03 | +0.26 ± 0.03 | [1,3] hydrogen shift |

---

CC/C(N)=C/OC(C)=N

| product | barrier (eV) | reaction energy (eV) | kind |
|---|---|---|---|
| CC#N.CCC(N)C=O | 1.66 ± 0.03 | +0.18 ± 0.03 |  |
| C=C=N.CCC(N)C=O | 3.09 ± 0.03 | +1.39 ± 0.03 |  |
| C=C=N.CC/C(N)=C/O | 3.50 ± 0.03 | +1.55 ± 0.03 |  |

---

C=CC(C)N1OS1.SN1CCSC1

| product | barrier (eV) | reaction energy (eV) | kind |
|---|---|---|---|
| CC(CCSN1CCSC1)N1OS1 | 2.70 ± 0.04 | -0.96 ± 0.04 | addition |

---

NOC[C@H]1C[C@]1(F)Br

| product | barrier (eV) | reaction energy (eV) | kind |
|---|---|---|---|
| C=C(F)C(Br)CON | 2.11 ± 0.09 | -0.53 ± 0.02 |  |
| NOC/C=C(\F)CBr | 2.26 ± 0.09 | -0.51 ± 0.02 |  |
| CC(F)(Br)/C=C/ON | 2.89 ± 0.09 | -0.78 ± 0.02 |  |
| F.NOCC1C=C1Br | 3.46 ± 0.02 | +1.55 ± 0.02 | loss of hydrogen fluoride |

---

COC1(OC=O)CC1

| product | barrier (eV) | reaction energy (eV) | kind |
|---|---|---|---|
| COC1=CC1.O=CO | 2.35 ± 0.02 | +1.73 ± 0.01 | loss of formic acid |
| C=C(COC=O)OC | 2.36 ± 0.01 | -0.42 ± 0.01 |  |
| COC=O.O=C1CC1 | 2.52 ± 0.01 | +0.79 ± 0.01 |  |
| O=CCOC1(O)CC1 | 4.11 ± 0.01 | +0.31 ± 0.01 |  |

---

BrC1CCN=N1.O=C/N=C1\CS1

| product | barrier (eV) | reaction energy (eV) | kind |
|---|---|---|---|
| O=CN[C@]1(N2N=CC[C@H]2Br)CS1 | 1.47 ± 0.04 | -1.76 ± 0.04 | addition |

---

C[C@H](O)[C@H](C)CS

| product | barrier (eV) | reaction energy (eV) | kind |
|---|---|---|---|
| C[C@H]1SC[C@H]1C.O | 2.91 ± 0.09 | +0.48 ± 0.02 | loss of water |
| C=CC(C)CS.O | 3.10 ± 0.02 | +0.65 ± 0.02 | loss of water |
| C/C=C(\C)CS.O | 3.11 ± 0.02 | +0.52 ± 0.02 | loss of water |
| C=C(C)C(C)O.S | 3.25 ± 0.02 | +0.84 ± 0.02 | loss of hydrogen sulfide |
| CC=O.CCCS | 3.93 ± 0.02 | +0.64 ± 0.02 | loss of acetaldehyde |
| C.CC(C=O)CS | 3.93 ± 0.02 | +0.49 ± 0.02 | loss of methane |
| CC(C)C(O)CS | 4.49 ± 0.02 | +0.02 ± 0.02 |  |

---

O=[N+]([O-])C1CCCO1

| product | barrier (eV) | reaction energy (eV) | kind |
|---|---|---|---|
| C1=COCC1.O=NO | 1.83 ± 0.02 | +0.90 ± 0.02 |  |
| O=NOC1CCCO1 | 2.00 ± 0.02 | -0.05 ± 0.02 | [1,2] shift of a group |
| O=NO.[C]1CCCO1 | 2.32 ± 0.02 | +2.56 ± 0.02 |  |
| [O-]/[N+](O)=C1/CCCO1 | 2.93 ± 0.02 | +0.72 ± 0.02 | [1,3] hydrogen shift |